Easiest reactions found, calculated (gas phase, electronic energies; products apart; closed-shell steps only)

**CO[C@](C)(P)O[C@H]1NO1**
1. COC(C)(OC=O)[PH2]=N; barrier 65 ± 3 kJ/mol, ΔE = -206 ± 3 kJ/mol
2. COC(C)(OC=N)[PH2]=O; barrier 102 ± 3 kJ/mol, ΔE = -287 ± 3 kJ/mol
3. COC(C)=P.OC1NO1; barrier 193 ± 3 kJ/mol, ΔE = 29 ± 3 kJ/mol
4. COC(C)(P)OC(N)=O; barrier 199 ± 9 kJ/mol, ΔE = -325 ± 3 kJ/mol
5. CC(=P)OC1NO1.CO; barrier 224 ± 3 kJ/mol, ΔE = 69 ± 3 kJ/mol
6. CO[C@@]1(C)O[C@H](O)N=[PH2]1; barrier 252 ± 3 kJ/mol, ΔE = -186 ± 3 kJ/mol

* * *

**COCC(Br)C=O**
1. C=C(Br)C=O.CO; barrier 241 ± 2 kJ/mol, ΔE = 63 ± 2 kJ/mol
2. COC(C=O)CBr; barrier 241 ± 2 kJ/mol, ΔE = 0 ± 2 kJ/mol
3. Br.CO/C=C/C=O; barrier 243 ± 2 kJ/mol, ΔE = 37 ± 2 kJ/mol
4. Br.COCC=C=O; barrier 262 ± 9 kJ/mol, ΔE = 74 ± 2 kJ/mol
5. [CH]OCC(Br)CO; barrier 287 ± 2 kJ/mol, ΔE = 209 ± 2 kJ/mol
6. COC/C(Br)=C\O; barrier 291 ± 2 kJ/mol, ΔE = 23 ± 2 kJ/mol

* * *

**C[C@H]1[C@H](N)[C@H]1N(C)O**
1. C/N=C/C(C)[C]N.O; barrier 162 ± 2 kJ/mol, ΔE = 3 ± 2 kJ/mol
2. C=N[C@H]1[C@@H](C)[C@@H]1N.O; barrier 233 ± 2 kJ/mol, ΔE = -92 ± 2 kJ/mol
3. C=CC(CN)N(C)O; barrier 272 ± 2 kJ/mol, ΔE = -6 ± 2 kJ/mol
4. CC(C=N)CN(C)O; barrier 289 ± 3 kJ/mol, ΔE = -53 ± 2 kJ/mol
5. C/N=C1\[C@@H](C)[C@@H]1N.O; barrier 290 ± 2 kJ/mol, ΔE = -45 ± 2 kJ/mol
6. CCC(C=N)N(C)O; barrier 339 ± 9 kJ/mol, ΔE = -38 ± 2 kJ/mol

* * *

**COC(F)(S)C1(C)CC1**
1. COC(=S)C1(C)CC1.F; barrier 138 ± 3 kJ/mol, ΔE = -1 ± 3 kJ/mol
2. CC1(C(F)=S)CC1.CO; barrier 160 ± 3 kJ/mol, ΔE = 60 ± 3 kJ/mol
3. CC[C@]1(C)S[C@@]1(F)OC; barrier 242 ± 3 kJ/mol, ΔE = -38 ± 3 kJ/mol
4. CC1(C(=O)S)CC1.CF; barrier 322 ± 3 kJ/mol, ΔE = 3 ± 3 kJ/mol
5. COCC/C(C)=C(/F)S; barrier 366 ± 3 kJ/mol, ΔE = 10 ± 3 kJ/mol

* * *

**CCC(CO)OCF**
1. C/C=C\CO.OCF; barrier 285 ± 2 kJ/mol, ΔE = 94 ± 2 kJ/mol
2. CC/C=C/O.OCF; barrier 286 ± 2 kJ/mol, ΔE = 76 ± 2 kJ/mol
3. F.OCC1CCCO1; barrier 340 ± 2 kJ/mol, ΔE = 5 ± 2 kJ/mol
4. CCCCO.O=CF; barrier 376 ± 2 kJ/mol, ΔE = 1 ± 2 kJ/mol
5. CCC(=O)CO.CF; barrier 382 ± 2 kJ/mol, ΔE = 31 ± 2 kJ/mol

* * *

**C=C(O)C/N=N/C**
1. CN1CC(=O)CN1; barrier 198 ± 9 kJ/mol, ΔE = -45 ± 2 kJ/mol

* * *

**CCC([SiH3])C(Br)=C=O**
1. CC[C@H]1[SiH2][C@@]1(Br)C=O; barrier 124 ± 2 kJ/mol, ΔE = 7 ± 2 kJ/mol
2. C[C@H]1[C@H]([SiH3])[C@]1(Br)C=O; barrier 222 ± 2 kJ/mol, ΔE = -14 ± 2 kJ/mol
3. Br.CCC([SiH3])=C=C=O; barrier 263 ± 9 kJ/mol, ΔE = 106 ± 2 kJ/mol
4. C/C=C/[SiH3].OC#CBr; barrier 304 ± 2 kJ/mol, ΔE = 234 ± 2 kJ/mol

* * *

**C=C(C)P/C=C\C**
1. C=C(C)P1CC1C; barrier 218 ± 2 kJ/mol, ΔE = -16 ± 2 kJ/mol
2. CC1=[PH]=CC(C)C1; barrier 285 ± 9 kJ/mol, ΔE = 149 ± 2 kJ/mol